Calculated reactions, lowest barriers found (gas phase, no zero-point energy; relative to separate molecules; closed-shell steps only; ±0.04 eV)

{"reactant": "C[Si](C)(O)NS.OC1C=C1CCl", "reactions_ev": [{"product": "C[Si](C)(O)NS[C@H]1[C@H](O)[C@@H]1CCl", "barrier": 2.54, "reaction_energy": -2.09, "type": "addition"}]}